Isomers by computed energy, kcal/mol (gas phase, electronic energies; best shapes found; from a machine-learned potential, ±0.6 kcal/mol)

CNN([SiH3])CC(C)C  0.0
CCC(C)N([SiH3])NC  1.4
C[NH2+]N([SiH2-])CC(C)C  46.2